Computed reactions, easiest found (gas phase, electronic energies; products apart; ±0.2 kcal/mol)

reaction, barrier, reaction energy (kcal/mol)
O/C=C\CCO -> O=CCCCO | 37.1 | -6.0
O/C=C\CCO -> C=CCO.C=O | 53.9 | 27.4
O/C=C\CCO -> O=C/C=C\CO.[H][H] | 66.3 | 30.4
O/C=C\CCO -> C=CC=O.CO | 69.8 | 19.7
O/C=C\CCO -> C=C/C=C\O.O | 70.0 | 11.4
O/C=C\CCO -> OC1CCCO1 | 72.4 | -12.6
O/C=C\CCO -> OC[C@@H]1C[C@H]1O | 80.9 | 13.3
O/C=C\CCO -> OCC1CCO1 | 82.0 | 12.9